Addition: 10 computed examples (gas phase, electronic energies; relative to separate molecules; closed-shell steps only; ±0.8 kcal/mol)

(reaction energy, barrier; kcal/mol)
- CC(=S)OC#N.CC(O)=C=CBr → CC(=O)/C(=C/Br)C(C)(S)OC#N: -35, 15
- C=CC(=O)N=C.CC/C=C(/C)F → C=NC(=O)CCC(C)(F)/C=C\C: -24, 30
- O=P(O)(O)OCOC(F)(F)F.c1ccoc1 → O=P(O)(OCOC(F)(F)F)OC1C=COC1: 2, 29
- C=C1CC=NC1.N=C=NCF → C=C1CC=[N+](C(=N)[N-]CF)C1: 1, 12
- C=C(N=O)OC.FC#CC1NN1 → COC(C)(N=O)C(F)=C=C1NN1: -27, 34
- O=[N+]([O-])COP(=O)(O)O.[SiH4] → O=P(O)(O)OC[NH+]([O-])O[SiH3]: -28, 51
- C=P.O=P(O)(O)OCBr → OP(O)(O)(C=P)OCBr: 17, 57
- COP(=O)(O)O.c1c[nH]cn1 → COP(O)(O)(O)n1ccnc1: 15, 35
- O=C(F)C(O)F.O=C1C=C(Cl)C1 → O=C1C=C(Cl)[C@H]1[C@](O)(F)[C@H](O)F: -14, 37
- C=COC.COP(=O)(O)O → COC(C)OP(=O)(O)OC: -20, 17